Computed reactions and their energies (gas phase, electronic energies; products apart; closed-shell steps only; ±0.02 eV)

Reactions of CNC1=[N+]=C=C1[O-]

| product | reaction energy (eV) |
|---|---|
| [C-]#[N+]C(=C=O)NC | -0.75 |
| C[NH+]=C=C([O-])C#N | -0.95 |
| CNC#[N+]C#C[O-] | -0.06 |

Reactions of C1SCC2(CN2)S1

| product | reaction energy (eV) |
|---|---|
| [CH2-]/[NH+]=C1\CSCS1 | 0.86 |
| N=CC1CSCS1 | -0.65 |
| N=C1CSCSC1 | -0.75 |
| SCSCC1=NC1 | 0.99 |

Reactions of CC1(C(Cl)(Cl)Cl)CN1

| product | reaction energy (eV) |
|---|---|
| CC1(Cl)CNC1(Cl)Cl | -0.54 |
| C/N=C(/C)C(Cl)(Cl)Cl | -0.14 |
| C=C(CN)C(Cl)(Cl)Cl | -0.25 |
| CC1=NC1.ClC(Cl)Cl | 1.29 |
| C.ClC(Cl)(Cl)C1=NC1 | 1.47 |

Reactions of CCC1=NC(=S)OC1

| product | reaction energy (eV) |
|---|---|
| CCC(C=O)N=C=S | 0.09 |
| C/C=C1\COC(=S)N1 | -0.09 |
| CCc1coc(S)n1 | -0.12 |